Ring opening, calculated (gas phase, no zero-point energy; closed-shell steps only; machine-learned potential, ±0.7 kcal/mol)

(barrier, reaction energy; kcal/mol)
C#C[BH-](C=C)[N+]1=C(O)CC1N → C#C[BH-](C=C)/N=C(/O)CC=[NH2+]: 37, +25
CN1C(O)=CC1N → C/N=C(O)/C=C/N: 14, -25
C=CCC(C)OC1=NCC1 → C=CCC(C)OC(=C)N=C: 39, +5
N#CC1=C(N)[C@]2(N1)O[C@@H]2O → N#CC(=N)/C(N)=C1/OC1O: 29, -6
NC1=C(C[SiH3])CS1 → [NH2+]=C=C(C[SiH3])C[S-]: 55, +44
C#C[BH-](C=C)[N+]1=C(O)CC1N → C#C[BH-](C=C)/[N+](=C\N)C(=C)O: 29, -1